Easiest reactions found, calculated (gas phase, electronic energies; reactants and products apart; closed-shell steps only)

Start: C#CC1=CCC1.c1ccncc1

| product | reaction energy (kJ/mol) | barrier (kJ/mol) | kind |
|---|---|---|---|
| C1=C[C@H]2C=N[C@@H]1C=C2C1=CCC1 | -67 ± 4 | 138 ± 4 | [4+2] cycloaddition |
| C1=C[C@H]2N=CC=C[C@H]2[C@H]2CCC=12 | +55 ± 4 | 175 ± 4 | [4+2] cycloaddition |
| C1=C[C@H]2C=CN=C[C@H]2[C@H]2CCC=12 | +54 ± 4 | 177 ± 4 | [4+2] cycloaddition |
| C#CC1=CC[C@H]1[C@H]1C=NC=CC1 | +33 ± 4 | 201 ± 4 | addition |
| C#C[C@]1([C@H]2C=CN=CC2)C=CC1 | +52 ± 4 | 218 ± 4 | addition |
| C#C/C=C/CCc1cccnc1 | -131 ± 4 | 328 ± 9 |  |

Start: CC(=O)Cc1cccnc1C=O

| product | reaction energy (kJ/mol) | barrier (kJ/mol) | kind |
|---|---|---|---|
| CC1=Cc2cccnc2C(O)O1 | -4 ± 4 | 167 ± 4 |  |

Start: CN(C)C1=CCC1.O

| product | reaction energy (kJ/mol) | barrier (kJ/mol) | kind |
|---|---|---|---|
| CN(C)C1(O)CCC1 | -67 ± 2 | 143 ± 2 | addition |
| CN(C)[C@H]1CC[C@@H]1O | -52 ± 2 | 275 ± 2 | addition |
| CC/C(=C\O)N(C)C | -62 ± 2 | 406 ± 3 |  |

Start: C#Cc1cccnc1S

| product | reaction energy (kJ/mol) | barrier (kJ/mol) | kind |
|---|---|---|---|
| C#Cc1ccc[nH]c1=S | +4 ± 3 | 123 ± 3 | hydrogen shift |
| C=C=C1C=CC=NC1=S | +89 ± 3 | 171 ± 3 | [1,5] hydrogen shift |
| C#CC1C=CC=NC1=S | +141 ± 3 | 292 ± 3 | [1,3] hydrogen shift |

Start: C#Cc1cccnc1C(C)C

| product | reaction energy (kJ/mol) | barrier (kJ/mol) | kind |
|---|---|---|---|
| C=C=C1C=CC=N[C@]12C[C@H]2C | +142 ± 3 | 282 ± 9 |  |
| C#Cc1cccnc1.C=CC | +120 ± 3 | 388 ± 9 | loss of propene |
| CC(C)C1=NC2C=C=C1C=C2 | +316 ± 3 | 399 ± 3 | ring closure (ring of 6) |

Start: [C-]#[N+][SiH]=C=O

| product | reaction energy (kJ/mol) | barrier (kJ/mol) | kind |
|---|---|---|---|
| [C-]#[N+][Si]1=CO1 | +46 ± 1 | 93 ± 2 |  |
| O=C=[Si]1C=N1 | +61 ± 2 | 163 ± 2 |  |
| O=C=[Si]1[C-]=[NH+]1 | +159 ± 1 | 263 ± 8 |  |

Start: BCC1=NC(CCC)OC1

| product | reaction energy (kJ/mol) | barrier (kJ/mol) | kind |
|---|---|---|---|
| B/C=C1/COC(CCC)N1 | -15 ± 3 | 196 ± 3 | [1,3] hydrogen shift |
| CCC/C=[N+]1\[BH2-]CC1C=O | -14 ± 3 | 256 ± 3 |  |
| BCC(C=O)/N=C\CCC | +57 ± 3 | 257 ± 3 |  |
| BCC(C=O)/N=C/CCC | +44 ± 3 | 261 ± 3 |  |
| CC/C=C/[N+]1=C(CO)C[BH2-]1 | +19 ± 3 | 268 ± 3 |  |
| BCc1cocn1.CCC | +29 ± 3 | 319 ± 3 |  |
| BCC(=C/O)/N=C/CCC | +42 ± 3 | 320 ± 3 |  |
| BCC(=C/O)/N=C\CCC | +72 ± 3 | 323 ± 3 |  |

Start: C#N.C1=C(c2ccco2)CC1

| product | reaction energy (kJ/mol) | barrier (kJ/mol) | kind |
|---|---|---|---|
| C1=C[C@H]2N=C[C@H]3CCC3=C2O1 | -21 ± 3 | 119 ± 3 | [4+2] cycloaddition |
| N=CC1CC=C1c1ccco1 | -49 ± 3 | 137 ± 3 | addition |
| C1=C[C@]2(C3=CCC3)N=C[C@H]1O2 | +74 ± 3 | 137 ± 3 | [4+2] cycloaddition |
| N=CC1(c2ccco2)C=CC1 | -21 ± 3 | 164 ± 3 | addition |
| C=NC1CC=C1c1ccco1 | -16 ± 3 | 184 ± 3 | addition |
| C1=C[C@H]2N=C[C@@H]3CCC3=C2O1 | +157 ± 3 | 193 ± 3 | [4+2] cycloaddition |
| C=NC1(c2ccco2)C=CC1 | +9 ± 3 | 198 ± 3 | addition |
| C1=C[C@H]2C=N[C@@H]3CCC3=C2O1 | +151 ± 3 | 203 ± 3 | [4+2] cycloaddition |

Start: CNC(C)/C=C\C[SiH3]

| product | reaction energy (kJ/mol) | barrier (kJ/mol) | kind |
|---|---|---|---|
| C/C=C/CC[SiH3].C=N | +73 ± 2 | 237 ± 2 |  |
| C=C/C=C(/C)NC.[SiH4] | +94 ± 2 | 244 ± 2 |  |
| C=C/C=C\C[SiH3].CN | +70 ± 2 | 290 ± 2 | loss of methylamine |
| C[C@H]1[C@H](CC[SiH3])N1C | +42 ± 2 | 334 ± 2 |  |
| C[C@H]1C[C@H](C[SiH3])CN1 | -68 ± 2 | 398 ± 3 |  |

Start: C=NCC(=S)/C=N\C

| product | reaction energy (kJ/mol) | barrier (kJ/mol) | kind |
|---|---|---|---|
| C=NC1CNCC1=S | -71 ± 2 | 150 ± 2 |  |

Start: [N-]=[N+]=NC(=O)c1ncccc1Br

| product | reaction energy (kJ/mol) | barrier (kJ/mol) | kind |
|---|---|---|---|
| Brc1cccnc1-c1nnno1 | +56 ± 4 | 79 ± 4 | ring closure (ring of 5) |
| N#N.O=C=Nc1ncccc1Br | -265 ± 4 | 112 ± 4 | loss of nitrogen |
| [N-]=[N+]=NC1(Br)C=CC=NC1=C=O | +165 ± 4 | 232 ± 4 | [3,3] sigmatropic shift |

Start: CC(=O)O.NCC1=CCC1

| product | reaction energy (kJ/mol) | barrier (kJ/mol) | kind |
|---|---|---|---|
| CC(=O)OC1(CN)CCC1 | -88 ± 3 | 123 ± 3 | addition |
| CC(=O)O[C@H]1CC[C@@H]1CN | -84 ± 3 | 150 ± 3 | addition |
| CC(=O)NCC1=CCC1.O | -18 ± 3 | 162 ± 3 |  |
| CC(O)(O)C1CC/C1=C\N | -32 ± 3 | 172 ± 3 | addition |
| CC(=O)[C@H]1CC[C@]1(O)CN | -61 ± 3 | 208 ± 3 |  |